Computed barriers and reaction energies (electronic energies, gas phase; products apart)

reactant: C/C(=[CH:1]\C)[CH2:2][C:3](C#N)=[NH:4]
product: CC([CH2:1]C)=[CH2:2].N#C[C:3]#[N:4]
bonds: broken C2–C3, N4–H5; formed C1–H5
reaction energy: 17.7 ± 0.6 kcal/mol
barrier: 45.0 ± 0.6 kcal/mol

reactant: C/[C:2](=C\[CH3:1])C[C:3](C#N)=[NH:4]
product: C[C@@:2]1(C=[CH2:1])C[C@@:3]1(C#N)[NH2:4]
bonds: broken C1–H5; formed C2–C3, N4–H5
reaction energy: 12.4 ± 0.6 kcal/mol
barrier: 65.6 ± 0.6 kcal/mol

reactant: C/[CH:1]=C(/C[C:3](C#N)=[NH:4])[CH3:2]
product: C[C@@H:1]1C(=[CH2:2])C[C@@H:3](C#N)[NH:4]1
bonds: broken C2–H5; formed C1–N4, C3–H5
reaction energy: -5.7 ± 0.7 kcal/mol
barrier: 74.0 ± 2.1 kcal/mol

reactant: C/[CH:1]=[C:2](\C)CC(C#N)=[NH:3]
product: C[C@@H:1]1[C@@H:2](C)CC(C#N)=[N:3]1
bonds: broken N3–H4; formed C1–N3, C2–H4
reaction energy: -15.6 ± 0.6 kcal/mol
barrier: 83.9 ± 0.6 kcal/mol


reactant: C#CO[C:2](CO)([BH2:1])[CH3:3]
product: C#C/[O+]=[C:2](/CO)[CH2:3][BH3-:1]
bonds: broken B1–C2, C3–H4; formed B1–C3, B1–H4
reaction energy: 20.7 ± 0.6 kcal/mol
barrier: 26.9 ± 0.6 kcal/mol

reactant: BC(C)(C[OH:1])O[C:2]#[CH:3]
product: BC1(C)C[O:1][C:2](=[CH2:3])O1
bonds: broken O1–H4; formed O1–C2, C3–H4
reaction energy: -42.0 ± 0.6 kcal/mol
barrier: 52.8 ± 0.6 kcal/mol

reactant: BC(C)(C[OH:1])OC#[CH:2]
product: BC1(C)C[O:1][CH2:2][C]O1
bonds: broken O1–H3; formed O1–C2, C2–H3
reaction energy: 10.0 ± 0.6 kcal/mol
barrier: 61.1 ± 0.6 kcal/mol


reactant: C[C@@H]1[C@@H](C)S[NH:2][C@@H:1](C)[S:3]1
product: C[C@H]([C@@H](C)S/[N:2]=[CH:1]/C)[SH:3]
bonds: broken C1–S3, N2–H4; formed S3–H4
reaction energy: 12.6 ± 0.6 kcal/mol
barrier: 50.7 ± 0.6 kcal/mol